Calculated start, saddle point and product (gas phase, no zero-point energy; ±2 kJ/mol)

C=C(CC)CP(C)[SiH3] → C=C(C)CC.C=P[SiH3]

Reactant (Å):
C -1.5 1.4 -0.1
C -0.3 0.8 0.4
C 1.0 1.4 0.1
C 1.5 2.2 1.4
C -0.4 -0.5 1.2
P -0.3 -2.1 0.3
C -1.9 -2.0 -0.7
Si 1.1 -1.8 -1.4
H -1.4 2.2 -0.7
H -2.4 0.9 0.1
H 1.0 2.1 -0.7
H 1.7 0.6 -0.1
H 2.5 2.6 1.2
H 1.6 1.5 2.2
H 0.8 3.0 1.6
H -1.3 -0.5 1.8
H 0.5 -0.5 1.9
H -1.9 -1.0 -1.3
H -2.7 -2.0 -0.1
H -1.9 -2.8 -1.4
H 2.5 -1.6 -0.9
H 1.0 -3.0 -2.3
H 0.8 -0.6 -2.2

Transition state (Å), 184 kJ/mol above it:
C -1.7 1.0 -0.0
C -0.5 0.8 0.6
C 0.8 1.4 -0.1
C 1.7 2.1 0.9
C -0.3 -0.3 1.5
P -0.7 -2.1 0.3
C -1.8 -1.6 -0.9
Si 1.2 -2.1 -0.9
H -1.8 1.8 -0.7
H -2.6 0.9 0.7
H 0.4 2.1 -0.9
H 1.3 0.6 -0.6
H 2.5 2.5 0.3
H 2.1 1.4 1.6
H 1.2 2.9 1.4
H -1.2 -0.4 2.1
H 0.6 -0.5 1.9
H -1.9 -0.1 -0.6
H -2.8 -1.9 -0.7
H -1.5 -1.5 -2.0
H 2.4 -1.7 -0.1
H 1.5 -3.5 -1.3
H 1.1 -1.3 -2.1

Product (Å), at 103 kJ/mol:
C -1.7 1.1 -0.3
C -0.4 1.1 0.4
C 0.8 1.7 -0.3
C 2.1 1.7 0.4
C -0.3 0.6 1.6
P -1.1 -2.8 0.6
C -2.1 -2.5 -0.7
Si 0.9 -2.3 -0.3
H -1.9 2.2 -0.6
H -2.5 0.7 0.2
H 0.6 2.7 -0.6
H 0.9 1.1 -1.3
H 2.9 2.1 -0.2
H 2.4 0.7 0.7
H 2.0 2.3 1.4
H -1.2 0.2 2.1
H 0.6 0.5 2.2
H -1.6 0.6 -1.3
H -3.1 -2.6 -0.7
H -1.7 -2.1 -1.7
H 1.8 -1.7 0.7
H 1.5 -3.6 -0.7
H 0.7 -1.5 -1.5

Changing bonds at start, saddle and product (Å; atoms numbered as listed): C5–P6 1.87, 2.23, 3.62; C7–H18 1.09, 1.60, 3.12; C1–H18 2.72, 1.24, 1.09